Isomers, calculated energies in kcal/mol (gas phase, no zero-point energy; best shapes found; from a machine-learned potential, ±0.6 kcal/mol)

O=C(F)N[SiH2]O  0.0
N=C(F)O[SiH2]O  10.2
O[SiH2]/N=C(/O)F  19.9
O=C(F)[NH2+][SiH2][O-]  50.8

---

CCC1(C)C=CCC=C1  0.0
CC/C(C)=C1\C=CCC1  1.0
C/C=C/C=C=C(C)CC  27.8
C=CCC=C=C(C)CC  34.0
C#CC(C)(CC)CC=C  36.7

---

N=CC1(F)CN=CC1=O  0.0
N=CC1=C(O)C=NC1F  0.8
N=CC1=CN=CC1(O)F  4.4
N=CC1N=CC(O)=C1F  7.0
N=CC1(F)C=NC=C1O  12.0
N=CC1(O)C=NC=C1F  12.1
N/C=C(F)/C=N\C=C=O  16.7
O[C@]12C=N[C@@H]3[C@H](N1)[C@@]32F  32.0
O[C@]12C=N[C@@H]3N[C@H]1[C@@]32F  45.7

---

O=CN1SCCC1=O  0.0
O=C1CCON1C=S  43.8
O=C1CCSC2ON12  60.0
OC1=CCSC2ON12  69.9